Hydrogen shift: 10 computed examples (gas phase, electronic energies; closed-shell steps only)

barrier, reaction energy in kcal/mol
C/C=C1\SC[C@@](C)(F)[C@H]1C>>C/C=C1\[SH+]CC(C)(F)[C-]1C  80.3 ± 0.8  71.0 ± 0.7
Nc1ccc(/C=C(/O)Cc2ccc(Cl)cc2)cc1>>N=C1C=CC(/C=C(/O)Cc2ccc(Cl)cc2)=CC1  81.7 ± 1.3  27.4 ± 1.3
NC1=CCCSC1=O>>NC1=C([O-])[S+]=CCC1  64.3 ± 0.6  42.4 ± 2.1
C=C/C=C(/O)Cc1ccc(N)cc1>>C=C/C=C(/O)CC1=CCC(=N)C=C1  85.1 ± 0.9  26.8 ± 0.9
C=C[C@@H]1C[C@H](OCF)CCN1>>C=C[C@@H]1C[C@H](OCF)[CH-]C[NH2+]1  76.2 ± 0.8  70.3 ± 0.8
C[C@@H]1CC(=O)NC[C@@H]1N>>C[C@@H]1C=C([O-])[NH2+]C[C@@H]1N  80.2 ± 0.6  39.6 ± 0.6
C[C@@H]1O[C@H](Br)CC1=O>>C[C@@H]1[OH+][C@H](Br)C=C1[O-]  77.1 ± 0.6  61.0 ± 0.6
CS[C@@H]1CO[C@H](C)[SiH2]1>>CS[C@@H]1C[OH+][C@H](C)[SiH-]1  71.8 ± 0.6  57.7 ± 0.6
C1=NSC2(CCC2)N1>>C1=N[SH+]C2(CCC2)[N-]1  55.5 ± 0.6  30.6 ± 0.6
N#CC/C(O)=C/c1ccncc1>>N#CCC(=O)/C=C1/C=CN=CC1  35.6 ± 0.8  18.5 ± 0.8